Easiest reactions found, calculated (electronic energies, gas phase; products apart; closed-shell steps only)

reaction, barrier, reaction energy (kJ/mol)
C#C[C@H]1S[C@]1(C)F>>C=C=CSC(=C)F  221 ± 2  28 ± 2
C#C[C@H]1S[C@]1(C)F>>C#C/C(S)=C(\C)F  243 ± 9  -6 ± 2
C#C[C@H]1S[C@]1(C)F>>CC1(F)C=C=CS1  245 ± 2  106 ± 9
C#C[C@H]1S[C@]1(C)F>>C#CC(S)C(=C)F  249 ± 2  28 ± 2
C#C[C@H]1S[C@]1(C)F>>C#CC(F)C(C)=S  250 ± 2  18 ± 2
C#C[C@H]1S[C@]1(C)F>>C#CC(C)(F)C=S  252 ± 2  25 ± 2
C#C[C@H]1S[C@]1(C)F>>C#CC1SC1=C.F  278 ± 2  96 ± 2
C#C[C@H]1S[C@]1(C)F>>C#CC1=C(C)S1.F  288 ± 2  156 ± 2
C[C@H]1C[C@@]1(C)[Si](C)(C)C>>CC/C=C(/C)[Si](C)(C)C  284 ± 9  -25 ± 3
CCOPC(C)O>>C/C=P/OCC.O  238 ± 2  31 ± 2
CCOPC(C)O>>C=C.CC(O)PO  280 ± 2  71 ± 2
CCOPC(C)O>>C=CPOCC.O  289 ± 2  63 ± 2
CCOPC(C)O>>CCOC(C)PO  317 ± 2  -10 ± 2
CCOPC(C)O>>CC=O.CCOP  327 ± 2  78 ± 2
CCOPC(C)O>>C.CCOPC=O  385 ± 2  61 ± 2
C/C(N)=C/CF>>C=CC(C)=N.F  110 ± 2  39 ± 2